Easiest reactions found, calculated (electronic energies, gas phase; products apart; closed-shell steps only)

reactant: O=CCCC(=O)Cl
product: Cl.O=C=CCC=O
barrier: 47.0 ± 0.5 kcal/mol
reaction energy: 29.4 ± 0.5 kcal/mol

reactant: O=CCCC(=O)Cl
product: OC1CC=C(Cl)O1
barrier: 50.2 ± 0.5 kcal/mol
reaction energy: 14.8 ± 0.5 kcal/mol

reactant: O=CCCC(=O)Cl
product: OC1(Cl)CC=CO1
barrier: 54.5 ± 0.5 kcal/mol
reaction energy: 11.2 ± 0.5 kcal/mol

reactant: O=CCCC(=O)Cl
product: O=C1CCC(Cl)O1
barrier: 64.0 ± 0.5 kcal/mol
reaction energy: -11.5 ± 0.5 kcal/mol

reactant: O=CCCC(=O)Cl
product: O=C(Cl)C/C=C/O
barrier: 70.2 ± 0.5 kcal/mol
reaction energy: 9.2 ± 0.5 kcal/mol

reactant: O=CCCC(=O)Cl
product: O=C(Cl)C/C=C\O
barrier: 73.0 ± 0.5 kcal/mol
reaction energy: 8.5 ± 0.5 kcal/mol

reactant: O=CCCC(=O)Cl
product: O=CC/C=C(/O)Cl
barrier: 78.7 ± 0.5 kcal/mol
reaction energy: 20.5 ± 0.5 kcal/mol

reactant: O=C(O)CCC(=O)c1ccc(Cl)cc1
product: O=C1CCC(O)(c2ccc(Cl)cc2)O1
barrier: 46.4 ± 1.0 kcal/mol
reaction energy: 1.4 ± 1.0 kcal/mol

reactant: O=C(O)CCC(=O)c1ccc(Cl)cc1
product: O=C1CCC(=O)[C@H]2C=CC(Cl)=C[C@@H]2O1
barrier: 74.0 ± 1.0 kcal/mol
reaction energy: 37.4 ± 1.0 kcal/mol

reactant: O=C(O)CCC(=O)c1ccc(Cl)cc1
product: CCC(=O)c1ccc(Cl)cc1.O=C=O
barrier: 76.1 ± 1.0 kcal/mol
reaction energy: -4.0 ± 1.0 kcal/mol

reactant: O=C(O)CCC(=O)c1ccc(Cl)cc1
product: O=C1CC=C(O)OC12C=CC(Cl)=CC2
barrier: 77.0 ± 1.0 kcal/mol
reaction energy: 52.5 ± 1.0 kcal/mol

reactant: O=C(O)CCC(=O)c1ccc(Cl)cc1
product: O=C1CC[C@]2(O)O[C@H]3C=C(Cl)[C@@H]2C=C13
barrier: 90.5 ± 1.0 kcal/mol
reaction energy: 75.2 ± 1.0 kcal/mol

reactant: O=C(CCC(=O)C(F)(F)F)c1cccs1
product: O=C1CC=C(C(F)(F)F)O[C@H]2C=CS[C@H]12
barrier: 58.2 ± 1.1 kcal/mol
reaction energy: 25.4 ± 1.1 kcal/mol

reactant: O=C(CCC(=O)C(F)(F)F)c1cccs1
product: O=C(C/C=C(/O)c1cccs1)C(F)(F)F
barrier: 70.7 ± 1.1 kcal/mol
reaction energy: 15.1 ± 1.1 kcal/mol

reactant: O=C(CCC(=O)C(F)(F)F)c1cccs1
product: O=C(C/C=C(\O)c1cccs1)C(F)(F)F
barrier: 73.5 ± 1.1 kcal/mol
reaction energy: 11.5 ± 1.1 kcal/mol

reactant: O=C(CCC(=O)C(F)(F)F)c1cccs1
product: O=C(C=C=CC=S)CCC(=O)C(F)(F)F
barrier: 111.3 ± 1.1 kcal/mol
reaction energy: 49.5 ± 1.1 kcal/mol